Easiest reactions found, calculated (gas phase, no zero-point energy; relative to separate molecules; machine-learned potential)

**CC1=CN1[SiH3].C[SiH2]C1CO1**

| product | barrier (kcal/mol) | reaction energy (kcal/mol) | kind |
|---|---|---|---|
| C[SiH2]C1C[O+]1/C=C(/C)[N-][SiH3] | 11 ± 2 | -17 ± 1 |  |
| C[Si@@H]([C@@H]1CO1)N1C[C@]1(C)[SiH3] | 17 ± 1 | -73 ± 1 |  |
| CC1=COCC[SiH](C)N1[SiH3] | 22 ± 1 | -130 ± 1 |  |
| C[SiH2]CCO[SiH2]N1C=C1C | 46 ± 1 | -72 ± 1 |  |
| CC1=C[N+]1([SiH3])[SiH](C)[CH-]CO | 60 ± 1 | -19 ± 1 |  |